Loss of hydrogen fluoride, calculated reaction energy (gas phase, no zero-point energy; products apart; closed-shell steps only; ±0.6 kcal/mol)

reaction energy in kcal/mol
CN(C)CC(N)(N)F → CN(C)CC(=N)N.F: 8
C=C(N)C(N)(F)CF → C=C(N)/C(N)=C/F.F: 16
C=C(C)SC(=S)C(O)F → C=C(C)SC(=S)C=O.F: 8
C[BH2-][OH+]CF → C=[O+][BH2-]C.F: 12
C=CCC(F)(CC)PC → C=CC/C(=C\C)PC.F: 13
C=COC(C=C)C(F)F → C=CO/C(C=C)=C/F.F: 17
C=C(F)C1(C)C=C1C → C#CC1(C)C=C1C.F: 27
C=COC(/C=C/CF)CC(=O)O → C=C/C=C(\CC(=O)O)OC=C.F: 7
C=COC(/C=C/C(F)(F)F)P(C)C → C=COC(C=C=C(F)F)P(C)C.F: 48
C=COC(Cl)/C=C/C(F)(F)F → C=CO/C(Cl)=C/C=C(F)F.F: 26